Lowest calculated barriers found (gas phase, electronic energies; relative to separate molecules; products apart, ions in contact)

**N#CC/C=C/[N+](=O)[O-].P**
  N#CC/C=C/N1O[PH3]O1   activation energy 29 ± 1 kcal/mol, ΔE -3 ± 1 kcal/mol  ([3+1] cycloaddition)
  N#CCC(P)/C=[N+](/[O-])O   activation energy 37 ± 1 kcal/mol, ΔE -13 ± 1 kcal/mol  (addition)
  N#CC/C=C/N(O)OP   activation energy 38 ± 2 kcal/mol, ΔE -10 ± 1 kcal/mol  (addition)
  N#CC/C=C/[PH3]ON=O   activation energy 42 ± 1 kcal/mol, ΔE 2 ± 1 kcal/mol

**BO.O=[N+]([O-])/C=C/C(F)(F)F**
  [O-][N+]1=CC(C(F)(F)F)[OH+][BH2-]O1   activation energy 18 ± 1 kcal/mol, ΔE 2 ± 1 kcal/mol  ([4+2] cycloaddition)
  BOC(C[N+](=O)[O-])C(F)(F)F   activation energy 52 ± 1 kcal/mol, ΔE -18 ± 1 kcal/mol  (addition)
  BO[N+]([O-])(O)/C=C/C(F)(F)F   activation energy 52 ± 1 kcal/mol, ΔE 40 ± 1 kcal/mol
  BO/C=C/C(F)(F)F.O=NO   activation energy 52 ± 1 kcal/mol, ΔE 0 ± 1 kcal/mol

**C=C(C)C(C)(F)SCN**
  CC(C)=C(C)F.NC=S   activation energy 43 ± 1 kcal/mol, ΔE 5 ± 1 kcal/mol
  C=C(C)C(C)(F)S.C=N   activation energy 55 ± 1 kcal/mol, ΔE 24 ± 1 kcal/mol
  C[C@H]1CNCS[C@@]1(C)F   activation energy 63 ± 1 kcal/mol, ΔE -14 ± 1 kcal/mol
  C=C(C)C(C)(F)[NH2+]C[S-]   activation energy 73 ± 2 kcal/mol, ΔE 28 ± 1 kcal/mol  ([1,3] shift of a group)
  CC1(C)[C@H](N)S[C@@]1(C)F   activation energy 97 ± 1 kcal/mol, ΔE -10 ± 1 kcal/mol

**OCC1(Br)N=COC1=S**
  C=O.Sc1ocnc1Br   activation energy 36 ± 1 kcal/mol, ΔE 23 ± 1 kcal/mol  (loss of formaldehyde)
  OCC1=NC(Br)OC1=S   activation energy 37 ± 2 kcal/mol, ΔE 0 ± 1 kcal/mol  ([1,3] shift of a group)
  OCC1=NC=[O+]C1=S.[Br-]   activation energy 38 ± 2 kcal/mol, ΔE 38 ± 2 kcal/mol  (dissociation)
  C=O.S=C1OCN=C1Br   activation energy 57 ± 1 kcal/mol, ΔE 23 ± 1 kcal/mol  (loss of formaldehyde)
  OC(=S)C1(Br)COC=N1   activation energy 57 ± 1 kcal/mol, ΔE -6 ± 1 kcal/mol
  OC1(CBr)N=COC1=S   activation energy 57 ± 1 kcal/mol, ΔE -4 ± 1 kcal/mol

**CN(C)/C=C/[N+](=O)[O-].CP(C)C**
  CN(C)/C=C/N=O.CP(C)(C)=O   activation energy 35 ± 2 kcal/mol, ΔE -46 ± 1 kcal/mol  (substitution at oxygen)

**N#CC1=N[C@H]2S[C@@H]12**
  N#CC1=CC2SN12   activation energy 29 ± 2 kcal/mol, ΔE 13 ± 1 kcal/mol  ([1,3] shift of a group)
  N#Cc1cscn1   activation energy 37 ± 2 kcal/mol, ΔE -61 ± 1 kcal/mol  (ring opening)
  N#CC1(C=S)C=N1   activation energy 45 ± 1 kcal/mol, ΔE -1 ± 1 kcal/mol
  N#CC1N=CC1=S   activation energy 53 ± 2 kcal/mol, ΔE -12 ± 1 kcal/mol
  N#CC1=NCC1=S   activation energy 54 ± 2 kcal/mol, ΔE -13 ± 1 kcal/mol
  N#CC1=CC(S)=N1   activation energy 57 ± 2 kcal/mol, ΔE 13 ± 1 kcal/mol

**C=N/C(=C\C(C)F)CF**
  C/N=C(\C=C(\C)F)CF   activation energy 35 ± 1 kcal/mol, ΔE -3 ± 1 kcal/mol  ([1,5] hydrogen shift)
  C/C=C/C(CF)=N\CF   activation energy 39 ± 1 kcal/mol, ΔE -1 ± 1 kcal/mol  ([1,5] shift of a group)
  C[C@H](F)[C@H]1CN=C1CF   activation energy 39 ± 1 kcal/mol, ΔE 2 ± 1 kcal/mol  (ring closure (ring of 4))
  C=[NH+][C-](/C=C(/C)F)CF   activation energy 53 ± 1 kcal/mol, ΔE 22 ± 1 kcal/mol  ([1,4] hydrogen shift)
  C=NC(=C=CC)CF.F   activation energy 73 ± 1 kcal/mol, ΔE 27 ± 1 kcal/mol  (loss of hydrogen fluoride)
  FCC1=CC(F)CCN1   activation energy 83 ± 1 kcal/mol, ΔE -21 ± 1 kcal/mol

**COC/C=C\[N+](=O)[O-].Cl**
  COC/C=C\[N+](=O)O.[Cl-]   activation energy 34 ± 1 kcal/mol, ΔE 34 ± 1 kcal/mol  (hydrogen transfer between molecules)
  COC/C=C\N=O.OCl   activation energy 58 ± 2 kcal/mol, ΔE 35 ± 1 kcal/mol